Partners for CC(C)C1CO1: lowest calculated barriers found (gas phase, electronic energies; relative to separate molecules; closed-shell steps only; from a machine-learned potential)

barrier and reaction energy in kcal/mol
nitrone → CC(C)[C@@H]1O[C@H]1CN(C)O   41.8 ± 0.8   -23.2 ± 0.7
hydrogen fluoride → CC(C)C(O)CF   43.0 ± 0.5   -24.5 ± 0.5
formonitrile oxide → C[C@@H](C/C=N\O)[C@@H]1CO1   47.6 ± 0.6   -33.2 ± 0.6
hydroxylamine → CC(C)C(O)CON   48.8 ± 0.6   -26.9 ± 0.6
hydrazine → CC(C)C(CO)NN   49.4 ± 0.6   -30.4 ± 0.6
water → CC(C)C(O)CO   51.0 ± 0.3   -24.3 ± 0.3
hydrogen cyanide → CC(C)C(C#N)CO   51.2 ± 0.6   -40.4 ± 0.6
2-methoxybutadiene → C=C(CCC1(C(C)C)CO1)OC   87.4 ± 0.6   -23.2 ± 0.5